Isomers, calculated energies in kcal/mol (gas phase, electronic energies; best shapes found; ±0.5 kcal/mol)

| isomer | energy |
|---|---|
| O=C(Cl)C(O)(F)F | 0 |
| O=C(F)C(O)(F)Cl | 3 |
| OC1(Cl)OC1(F)F | 31 |